Substituent effects on [R]C1NC(=O)NC1=O ([1,3] hydrogen shift), calculated (gas phase, electronic energies; closed-shell steps only; lowest routes found)

R = acetyl: CC(=O)C1NC(=O)NC1=O → CC(=O)C1N=C(O)NC1=O

barrier, kcal/mol
O=C1NC(=O)C([SiH3])N1 → O=C1NC(O)=NC1[SiH3]: 55.3 ± 0.6
CP(C)C1NC(=O)NC1=O → CP(C)C1N=C(O)NC1=O: 55.5 ± 0.7
O=C1NC(=O)C(c2ccncc2)N1 → O=C1NC(O)=NC1c1ccncc1: 55.9 ± 0.9
O=C1NC(=O)C(C2CCC2)N1 → O=C1NC(O)=NC1C1CCC1: 55.9 ± 0.8
CC(C)C1NC(=O)NC1=O → CC(C)C1N=C(O)NC1=O: 56.0 ± 0.7
O=C1CNC(=O)N1 → O=C1CN=C(O)N1: 56.1 ± 0.5
O=C1NC(=O)C(c2ccc(F)cc2)N1 → O=C1NC(O)=NC1c1ccc(F)cc1: 56.1 ± 1.0
O=C1NC(=O)C(C(F)(F)F)N1 → O=C1NC(O)=NC1C(F)(F)F: 56.1 ± 0.8
CC1NC(=O)NC1=O → CC1N=C(O)NC1=O: 56.2 ± 0.6
CCC1NC(=O)NC1=O → CCC1N=C(O)NC1=O: 56.2 ± 0.6
O=C1NC(=O)C(c2ccccc2)N1 → O=C1NC(O)=NC1c1ccccc1: 56.3 ± 0.9
O=C1NC(=O)C(S)N1 → O=C1NC(O)=NC1S: 56.3 ± 0.6
O=C1NC(=O)C(CCl)N1 → O=C1NC(O)=NC1CCl: 56.4 ± 0.6
Cc1ccc(C2NC(=O)NC2=O)cc1 → Cc1ccc(C2N=C(O)NC2=O)cc1: 56.5 ± 1.0
O=C1NC(=O)C(c2cccs2)N1 → O=C1NC(O)=NC1c1cccs1: 56.6 ± 0.8
O=C1NC(=O)C(Br)N1 → O=C1NC(O)=NC1Br: 56.6 ± 0.6
O=C1NC(=O)C(CO)N1 → O=C1NC(O)=NC1CO: 56.7 ± 0.6
CC#CC1NC(=O)NC1=O → CC#CC1N=C(O)NC1=O: 56.8 ± 0.7
O=C1NC(=O)C(C(F)F)N1 → O=C1NC(O)=NC1C(F)F: 57.0 ± 0.7
C=CC1NC(=O)NC1=O → C=CC1N=C(O)NC1=O: 57.0 ± 0.6
N#CCC1NC(=O)NC1=O → N#CCC1N=C(O)NC1=O: 57.0 ± 0.7
O=C1NC(=O)C(C2CC2)N1 → O=C1NC(O)=NC1C1CC1: 57.1 ± 0.7
O=C1NC(=O)C(F)N1 → O=C1NC(O)=NC1F: 57.1 ± 0.6
O=C1NC(=O)[C@H]([C@H]2CO2)N1 → O=C1NC(O)=N[C@H]1[C@H]1CO1: 57.1 ± 0.7
O=C1NC(=O)C(OC(F)(F)F)N1 → O=C1NC(O)=NC1OC(F)(F)F: 57.1 ± 0.8
O=C(O)CC1NC(=O)NC1=O → O=C(O)CC1N=C(O)NC1=O: 57.2 ± 0.8
NCC1NC(=O)NC1=O → NCC1N=C(O)NC1=O: 57.3 ± 0.6
COC(=O)C1NC(=O)NC1=O → COC(=O)C1N=C(O)NC1=O: 57.3 ± 0.8
O=C1NC(=O)C(CF)N1 → O=C1NC(O)=NC1CF: 57.4 ± 0.6
CSC1NC(=O)NC1=O → CSC1N=C(O)NC1=O: 57.7 ± 0.6
O=C1NC(=O)C(O)N1 → O=C1NC(O)=NC1O: 57.7 ± 0.6
COC1NC(=O)NC1=O → COC1N=C(O)NC1=O: 57.8 ± 0.6
NC1NC(=O)NC1=O → NC1N=C(O)NC1=O: 58.1 ± 0.6
COCC1NC(=O)NC1=O → COCC1N=C(O)NC1=O: 58.2 ± 0.7
O=C1NC(=O)C(B(O)O)N1 → O=C1NC(O)=NC1B(O)O: 58.2 ± 0.7
O=CC1NC(=O)NC1=O → O=CC1N=C(O)NC1=O: 58.4 ± 0.6
CC(=O)C1NC(=O)NC1=O → CC(=O)C1N=C(O)NC1=O: 58.6 ± 0.7
O=C1NC(=O)C(Cc2ccccc2)N1 → O=C1NC(O)=NC1Cc1ccccc1: 58.8 ± 1.0
CN(C)C1NC(=O)NC1=O → CN(C)C1N=C(O)NC1=O: 59.0 ± 0.7
CS(=O)C1NC(=O)NC1=O → CS(=O)C1N=C(O)NC1=O: 60.1 ± 0.7
NC(=O)C1NC(=O)NC1=O → NC(=O)C1N=C(O)NC1=O: 60.3 ± 0.7